Calculated reaction energies (gas phase, electronic energies; products apart; ±0.6 kcal/mol)

CC/C(=C\O)[NH:1]C[NH2:2] → CC/C(=C\O)[N-:1]C[NH3+:2] ([1,3] hydrogen shift): broken N1–H3; formed N2–H3; reaction energy +48.0 kcal/mol

CC/C(=[CH:1]\O)[NH:2]CN → CC/C([CH2:1]O)=[N:2]\CN ([1,3] hydrogen shift): broken N2–H3; formed C1–H3; reaction energy -7.0 kcal/mol

NCN/C(=C/[OH:3])[CH2:2][CH3:1] → NCNC(C=[O:3])=[CH2:2].[CH4:1] (loss of methane): broken C1–C2, O3–H4; formed C1–H4; reaction energy +1.5 kcal/mol